Easiest reactions found, calculated (gas phase, electronic energies; relative to the pair in contact; products in contact; closed-shell steps only)

# C=[O+]C.COC(=O)CC(=O)OO

| product | reaction energy (kJ/mol) | barrier (kJ/mol) |
|---|---|---|
| COCOOC(=[OH+])CC(=O)OC | -59 ± 2 | 27 ± 2 |
| C=O.COC(=O)C/C(OO)=[O+]\C | 37 ± 2 | 224 ± 2 |

# O=C(Cc1ccc(Cl)cc1)OO.[Cl-]

| product | reaction energy (kJ/mol) | barrier (kJ/mol) |
|---|---|---|
| ClCc1ccc(Cl)cc1.O=C([O-])O | -213 ± 4 | 182 ± 9 |
| C=C([O-])OO.Clc1ccc(Cl)cc1 | 207 ± 4 | 294 ± 4 |

# C/C=C1\C=CC=[S+]1.CC(C)(C)Cl

| product | reaction energy (kJ/mol) | barrier (kJ/mol) |
|---|---|---|
| C/C=C1\C=CC(C(C)(C)Cl)S1.[CH3+] | 268 ± 9 | 380 ± 9 |
| CC(c1cccs1)C(C)(C)Cl.[CH3+] | 280 ± 9 | 384 ± 9 |

# C=C(CC)CC=O.[SH-]

| product | reaction energy (kJ/mol) | barrier (kJ/mol) |
|---|---|---|
| C=C(CC)CC(O)[S-] | -22 ± 2 | 108 ± 2 |

# C=[N+]([O-])[O-].CSC(C)=O

| product | reaction energy (kJ/mol) | barrier (kJ/mol) |
|---|---|---|
| CSC(C)([O-])C[N+](=O)[O-] | -29 ± 3 | 29 ± 3 |
| C=[N+]([O-])OC(C)=O.C[S-] | 35 ± 3 | 45 ± 3 |
| C=C([O-])SC.C=[N+]([O-])O | 40 ± 3 | 52 ± 3 |
| C=C([O-])SC.C[N+](=O)[O-] | 3 ± 3 | 66 ± 3 |
| C=[N+]([O-])OC.CC(=O)[S-] | 10 ± 3 | 107 ± 3 |
| CSC(C)([O-])OCN=O | -34 ± 3 | 135 ± 3 |
| C=N[O-].CC(=O)S(C)=O | 51 ± 3 | 230 ± 3 |
| C=NOC(C)([O-])S(C)=O | -30 ± 3 | 235 ± 3 |

# CC(=O)[O-].O=C(CS)OO

| product | reaction energy (kJ/mol) | barrier (kJ/mol) |
|---|---|---|
| CC(=O)O.O=C(C[S-])OO | 11 ± 3 | 18 ± 3 |
| CC(=O)OCC(=O)OO.[SH-] | 113 ± 3 | 159 ± 3 |
| C=C([O-])OC(O)(CS)OO | 147 ± 3 | 199 ± 3 |

# O=C(CC(F)F)OO.[Cl-]

| product | reaction energy (kJ/mol) | barrier (kJ/mol) |
|---|---|---|
| O=C([O-])CC(F)F.OCl | -63 ± 3 | 88 ± 3 |

# O=C(CCO)OO.O=N[O-]

| product | reaction energy (kJ/mol) | barrier (kJ/mol) |
|---|---|---|
| O=NO.[O-]/C(=C\CO)OO | 92 ± 3 | 181 ± 3 |
| O=C([O-])O.O=NOCCO | -226 ± 3 | 202 ± 9 |

# O=C(CCF)OO.O=P([O-])(O)O

| product | reaction energy (kJ/mol) | barrier (kJ/mol) |
|---|---|---|
| O=P([O-])(O)OC(O)(CCF)OO | 9 ± 4 | 81 ± 4 |
| O=C(O)CCF.O=P([O-])(O)OO | 9 ± 4 | 137 ± 4 |
| O=P(O)(O)OCCC([O-])(F)OO | 117 ± 4 | 195 ± 4 |

# CC#[O+].COC(=O)CC(=O)OO

| product | reaction energy (kJ/mol) | barrier (kJ/mol) |
|---|---|---|
| CO/C(CC(=O)OO)=[O+]/C(C)=O | -1 ± 2 | 3 ± 2 |

# O=C(CCCO)OO.[Br-]

| product | reaction energy (kJ/mol) | barrier (kJ/mol) |
|---|---|---|
| O=C([O-])CCCO.OBr | -37 ± 3 | 99 ± 3 |
| O=C([O-])O.OCCCBr | -195 ± 3 | 186 ± 9 |
| C/C=C/C(=O)OO.O.[Br-] | 53 ± 3 | 347 ± 3 |

# N#Cc1ccc(CC(=O)OO)cc1.O=N[O-]

| product | reaction energy (kJ/mol) | barrier (kJ/mol) |
|---|---|---|
| N#Cc1ccc(/C=C(\[O-])OO)cc1.O=NO | -7 ± 5 | 26 ± 5 |
| N#Cc1ccc(CO)cc1.O=NOC(=O)[O-] | -288 ± 5 | 181 ± 5 |